[1,5] shift of a group: 12 computed examples (gas phase, no zero-point energy; closed-shell steps only)

(barrier, reaction energy; kcal/mol)
- COn1oc(S)nc1=S → CON1S/C1=N/C(=O)S: 8.7 ± 0.6, -3.4 ± 0.6
- O[C@H]1[C@@]2(C=NC=N2)[C@]1(F)S → O[C@H]1C2=NC=N[C@@H]2[C@]1(F)S: 18.8 ± 0.7, 6.8 ± 0.7
- C=C(C)/N=C(/C)OC=C=C=O → CC(=O)/N=C(/C)CC=C=C=O: 19.7 ± 0.8, -15.4 ± 0.8
- C=C1NOC(N)=C1C → C/C(C(N)=O)=C1\CN1: 24.5 ± 2.1, -22.6 ± 0.6
- CC1=C(C#CCF)N=NC1Br → CC1(Br)C=NN=C1C#CCF: 26.3 ± 0.8, -1.7 ± 0.8
- O=C(Cl)/N=C1/CN1 → C=C1N=C(Cl)ON1: 39.6 ± 2.1, 15.1 ± 0.5
- N/C(NS)=C(Cl)\C(=C\S)CO → N=C(N)/C(Cl)=C(/CO)C(S)S: 42.5 ± 2.2, -13.9 ± 0.8
- C/N=C1\C=COC1=S → CN1C(=S)/C1=C\C=O: 52.7 ± 0.6, 31.4 ± 0.6
- CC/C=C(/N)C(=C=O)CS → C=C/C(N)=C(/CS)C(C)=O: 53.9 ± 0.7, -10.1 ± 0.7
- C#C/C(C)=C(/C)CO → C=C(C)C(C)=C=CO: 69.7 ± 0.4, -3.7 ± 0.3
- C=COC#CC(=O)C(O)Cl → C=COC(=C=C=O)C(O)Cl: 70.5 ± 0.7, -14.0 ± 0.7
- C=CC#CCF → C=C=C=CCF: 81.1 ± 0.4, 7.9 ± 0.4